Reactions found by calculation (electronic energies, gas phase; reactants and products apart; machine-learned potential)

reactant: C/C(=C(\S)C=[S:2])[SH:1]
product: CC(/C(S)=C\[SH:2])=[S:1]
bonds: broken S1-H3; formed S2-H3
barrier: 4.9 ± 0.5 kcal/mol
reaction energy: +2.6 ± 0.5 kcal/mol

reactant: C1PC(=[CH2:1])C1=[S:2].S=C1CC1(Br)[SH:3]
product: S=C1CC1(Br)[S:3][S:2]C1=C([CH3:1])PC1
bonds: broken S3-H4; formed C1-H4, S2-S3
barrier: 21.6 ± 0.8 kcal/mol
reaction energy: -30.4 ± 0.8 kcal/mol

reactant: C=C(N)C(=[CH2:1])[S:2][CH2:3][CH3:4]
product: C=C(N)C([CH3:1])=[S:2].[CH2:3]=[CH2:4]
bonds: broken S2-C3, C4-H5; formed C1-H5
barrier: 45.3 ± 0.6 kcal/mol
reaction energy: +19.4 ± 0.6 kcal/mol

reactant: C=[C:2](C(N)=[CH2:1])[S:3][CH2:4]C
product: C=[C:2]=C(N)[CH3:1].C[CH:4]=[S:3]
bonds: broken C2-S3, C4-H5; formed C1-H5
barrier: 52.4 ± 0.6 kcal/mol
reaction energy: +38.1 ± 0.6 kcal/mol

reactant: C=C([C:2](N)=[CH2:1])[S:3][CH2:4][CH3:5]
product: C=C1[C:2](N)([CH3:1])[S:3]1.[CH2:4]=[CH2:5]
bonds: broken S3-C4, C5-H6; formed C1-H6, C2-S3
barrier: 64.6 ± 0.6 kcal/mol
reaction energy: +30.4 ± 0.6 kcal/mol

reactant: NC(C(SC[CH3:3])=[CH2:2])=[CH2:1]
product: N/C(=C1\SC[CH2:3][CH2:2]1)[CH3:1]
bonds: broken C3-H4; formed C1-H4, C2-C3
barrier: 72.2 ± 0.6 kcal/mol
reaction energy: -19.6 ± 0.6 kcal/mol

reactant: C=C(N)C(S[CH2:2]C)=[CH2:1]
product: C=C(N)[C-](/[S+]=[CH:2]/C)[CH3:1]
bonds: broken C2-H3; formed C1-H3
barrier: 73.1 ± 2.1 kcal/mol
reaction energy: +29.8 ± 0.6 kcal/mol

reactant: CC1([PH2:3])CC1.N[CH:1]=[C:2](N)N
product: CC1([PH:3][CH:1](N)[CH:2](N)N)CC1
bonds: broken P3-H4; formed C1-P3, C2-H4
barrier: 43.5 ± 0.7 kcal/mol
reaction energy: -16.4 ± 0.7 kcal/mol

reactant: CC1=N[C:1](C)([SH:2])N[CH2:3]1
product: Cc1n[c:1](C)[nH][cH:3]1.[SH2:2]
bonds: broken C1-S2, C3-H4; formed S2-H4
barrier: 28.6 ± 0.6 kcal/mol
reaction energy: -5.9 ± 0.6 kcal/mol

reactant: CC1=NC(C)([SH:1])[NH:2]C1
product: CC1=NC(C)([S-:1])[NH2+:2]C1
bonds: broken S1-H3; formed N2-H3
barrier: 29.4 ± 0.6 kcal/mol
reaction energy: +20.3 ± 0.6 kcal/mol

reactant: CC1=N[C:1](C)([SH:2])[NH:3]C1
product: CC1=N[C:1](C)=[N:3]C1.[SH2:2]
bonds: broken C1-S2, N3-H4; formed S2-H4
barrier: 30.2 ± 0.6 kcal/mol
reaction energy: +5.8 ± 0.6 kcal/mol

reactant: CC1=[N:1]C(C)([SH:2])NC1
product: CC1=[NH+:1]C(C)([S-:2])NC1
bonds: broken S2-H3; formed N1-H3
barrier: 35.2 ± 0.6 kcal/mol
reaction energy: +21.7 ± 0.6 kcal/mol

reactant: CC1([SH:3])NC[C:1](C)=[N:2]1
product: C[C@@]12NC[C@@H:1](C)[N:2]1[S:3]2
bonds: broken S3-H4; formed C1-H4, N2-S3
barrier: 67.2 ± 2.1 kcal/mol
reaction energy: +15.7 ± 0.6 kcal/mol

reactant: CC/C(=C(\C)[C:2](C)(C)[SH:3])[CH3:1]
product: CCC(C(C)=[C:2](C)C)=[CH2:1].[SH2:3]
bonds: broken C1-H4, C2-S3; formed S3-H4
barrier: 48.6 ± 0.7 kcal/mol
reaction energy: +15.0 ± 0.7 kcal/mol

reactant: C=[N:2]C/N=C(/N)C=[CH2:1]
product: C=[N+:2]1C[N-]C(N)=C[CH2:1]1
bonds: formed C1-N2
barrier: 31.7 ± 0.6 kcal/mol
reaction energy: +27.5 ± 0.6 kcal/mol

reactant: C=N[CH2:2]/N=C(/N)C=[CH2:1]
product: C=N/[CH:2]=N/C(N)=C\[CH3:1]
bonds: broken C2-H3; formed C1-H3
barrier: 35.6 ± 0.6 kcal/mol
reaction energy: +0.8 ± 0.6 kcal/mol

reactant: C=C/C([NH2:1])=[N:2]\CN=C
product: C=CC(=[NH:1])[NH:2]CN=C
bonds: broken N1-H3; formed N2-H3
barrier: 47.4 ± 0.6 kcal/mol
reaction energy: -1.9 ± 0.6 kcal/mol

reactant: COC1=N[S:1]C(C)=C[CH:2]1C
product: COC1=[C:2](C)C=C(C)[SH+:1][N-]1
bonds: broken C2-H3; formed S1-H3
barrier: 40.5 ± 0.7 kcal/mol
reaction energy: +37.0 ± 0.7 kcal/mol

reactant: CO[C:1]1=[N:2][S:3]C(C)=C[CH:4]1C
product: CC(/C=[CH:4]\C)=[S:3].CO[C:1]#[N:2]
bonds: broken C1-C4, N2-S3
barrier: 63.0 ± 0.7 kcal/mol
reaction energy: +39.7 ± 0.7 kcal/mol

reactant: COC1=NSC(C)=[CH:1][CH:2]1C
product: COC1=[C:2](C)[CH2:1]C(C)=S=N1
bonds: broken C2-H3; formed C1-H3
barrier: 73.4 ± 2.1 kcal/mol
reaction energy: +28.8 ± 0.7 kcal/mol

reactant: CO[C:1]1=NSC(C)=C[CH:2]1C
product: CO[CH:1]1N=[S+][C-](C)C=[C:2]1C
bonds: broken C2-H3; formed C1-H3
barrier: 83.2 ± 2.1 kcal/mol
reaction energy: +29.7 ± 0.7 kcal/mol

reactant: CO[C:1]1=[N:2]SC([CH3:3])=[CH:4]C1C
product: CO[C@@:1]12[C@H](C)[C@@H:4]1C(=[CH2:3])S[NH:2]2
bonds: broken C3-H5; formed C1-C4, N2-H5
barrier: 88.2 ± 0.7 kcal/mol
reaction energy: +32.6 ± 0.7 kcal/mol